Easiest reactions found, calculated (gas phase, no zero-point energy; products apart; closed-shell steps only)

From CNC[C@H](C)C[C@H](C)[SiH3]
  C.CN/C=C/CC(C)[SiH3]   reaction energy 14.9 ± 0.6 kcal/mol; barrier 93.7 ± 2.1 kcal/mol

From CC1(N)CCC1=S
  C=C([S-])CC(C)=[NH2+]   reaction energy 21.0 ± 0.5 kcal/mol; barrier 51.3 ± 0.5 kcal/mol
  CC1(N)CC=C1S   reaction energy 7.2 ± 0.5 kcal/mol; barrier 56.3 ± 0.5 kcal/mol
  CCC1(C)NC1=S   reaction energy 10.3 ± 0.5 kcal/mol; barrier 89.6 ± 0.5 kcal/mol